Easiest reactions found, calculated (gas phase, no zero-point energy; products apart)

**C[C@]12CC[C@H]1S2**

| product | reaction energy (kcal/mol) | barrier (kcal/mol) | kind |
|---|---|---|---|
| CC1=C(S)CC1 | 0.7 ± 0.4 | 52.2 ± 2.0 |  |
| CC(=S)C1CC1 | -2.7 ± 0.4 | 55.0 ± 2.0 |  |
| CC1=CCC1S | 3.0 ± 0.4 | 58.1 ± 0.4 |  |
| C=C1CCC1S | 3.7 ± 0.4 | 58.6 ± 0.4 |  |
| CC1(S)C=CC1 | 5.9 ± 0.4 | 62.5 ± 0.4 |  |

**CN1[C@H]2OC=N[Si@@H](C)[C@]21C**

| product | reaction energy (kcal/mol) | barrier (kcal/mol) | kind |
|---|---|---|---|
| CN1C=N[Si@@H](C)[C@]1(C)C=O | -21.1 ± 0.7 | 43.1 ± 0.7 |  |
| C=N[C@H]1OC=N[Si@@H](C)[C@@H]1C | -13.4 ± 0.7 | 63.2 ± 2.1 |  |
| C/N=C1/OC=N[Si@@H](C)[C@H]1C | -18.9 ± 0.7 | 63.5 ± 2.1 |  |
| C=C1N(C)COC=N[SiH]1C | -10.5 ± 0.7 | 81.7 ± 0.8 |  |

**C=C/C(S)=C(\C)CC**

| product | reaction energy (kcal/mol) | barrier (kcal/mol) | kind |
|---|---|---|---|
| CCC1(C)CC=C1S | 6.6 ± 0.6 | 45.5 ± 0.6 | ring closure (ring of 4) |

**CC(Cl)/N=C(\N=O)C(=O)C=O**

| product | reaction energy (kcal/mol) | barrier (kcal/mol) | kind |
|---|---|---|---|
| C/C(Cl)=N\C(=N/O)C(=O)C=O | -28.0 ± 2.1 | 20.8 ± 2.1 | [1,5] hydrogen shift |
| CC(Cl)NC(=C=O)N=O.[C-]#[O+] | -10.8 ± 2.1 | 40.6 ± 2.2 | loss of carbon monoxide |
| C=C/N=C(\N=O)C(=O)C=O.Cl | 15.6 ± 2.1 | 54.4 ± 2.1 | loss of hydrogen chloride |
| CC(Cl)/N=C(/[C]O)N=O.[C-]#[O+] | 47.0 ± 2.1 | 59.8 ± 2.1 | loss of carbon monoxide |

**C=C[C@H]1ON(S)C[C@H]1C**

| product | reaction energy (kcal/mol) | barrier (kcal/mol) | kind |
|---|---|---|---|
| C=C[C@@H](O)[C@H](C)CN=S | -12.9 ± 2.1 | 36.4 ± 0.6 |  |
| C=CCN(S)O/C=C/C | 18.1 ± 0.6 | 57.2 ± 0.6 |  |

**C=C(OC)[C@H]1C[C@@H]1Br**

| product | reaction energy (kcal/mol) | barrier (kcal/mol) | kind |
|---|---|---|---|
| C=C(/C=C/CBr)OC | -11.5 ± 0.6 | 46.4 ± 2.1 |  |
| CO/C(C)=C/C=C/Br | -11.4 ± 0.6 | 59.5 ± 2.1 |  |
| C=C(Br)/C=C(\C)OC | -10.2 ± 0.6 | 62.1 ± 2.1 |  |
| C#C[C@H]1C[C@@H]1Br.CO | 35.0 ± 0.6 | 81.8 ± 0.6 | loss of methanol |